Calculated reactions, lowest barriers found (electronic energies, gas phase; products apart; closed-shell steps only)

# OCC1=C(Cl)CNS1

| product | barrier (kJ/mol) | reaction energy (kJ/mol) | kind |
|---|---|---|---|
| OCC1=S=NCC1Cl | 240 ± 2 | 63 ± 2 | [1,4] hydrogen shift |
| Cl[C@H]1CNS[C@@]12CO2 | 285 ± 2 | 41 ± 2 |  |
| C=C1[C-](Cl)CN[S+]1O | 339 ± 9 | 271 ± 9 | [1,3] shift of a group |
| C=C1SNC=C1Cl.O | 341 ± 2 | 21 ± 2 | loss of water |